Computed reactions and their energies (gas phase, no zero-point energy; reactants and products apart; closed-shell steps only; ±3 kJ/mol)

# COC(=S)C(O)=C=CO
- COC(=S)/C(O)=C\C=O: reaction energy -100 kJ/mol
- COC(=S)C#CC=O.O: reaction energy 65 kJ/mol
- COc1sc(O)cc1O: reaction energy -87 kJ/mol
- COC(=S)C(=O)/C=C\O: reaction energy -116 kJ/mol
- C#CC(=O)C(=S)OC.O: reaction energy 62 kJ/mol
- O/C=C/C1(O)COC1=S: reaction energy -38 kJ/mol
# NC1=C(O)COCC1
- N=C1CCOCC1O: reaction energy -13 kJ/mol
- C=C/C(N)=C(/O)CO: reaction energy 32 kJ/mol
- C/C=C(/N)C(O)C=O: reaction energy 7 kJ/mol
# C/C=C(/OC)[SiH2]OC
- CC#C[SiH2]OC.CO: reaction energy 77 kJ/mol
- C/C=C(\[SiH3])OC.C=O: reaction energy 203 kJ/mol
- C.C/C=C1/OCO[SiH2]1: reaction energy -11 kJ/mol
# CCC(C)/C(C)=C/CCl
- C=CC(=C)C(C)CC.Cl: reaction energy 69 kJ/mol
- C[C@@H]1CC[C@@]1(C)CCCl: reaction energy 11 kJ/mol
- C[C@@H]1[C@@H](CCl)CC[C@H]1C: reaction energy -71 kJ/mol
# C1CN2SCC12.C=C=NN=C=O
- O=C=N/N=C1/CCN2SCC2C1: reaction energy -280 kJ/mol
- C=C(/N=N\C=O)[C@@H]1CN2SC[C@@H]12: reaction energy -47 kJ/mol
# C#CC(=N)Cl.F[C@@H]1C[C@@H]1CS
- N=C(Cl)/C=C\SC[C@H]1C[C@H]1F: reaction energy -183 kJ/mol
- C=C(SC[C@H]1C[C@H]1F)C(=N)Cl: reaction energy -169 kJ/mol
- N=C(Cl)C1=CC[C@@H](F)[C@H]1CS: reaction energy -310 kJ/mol